[1,2] shift of a group: 6 computed examples (gas phase, no zero-point energy; closed-shell steps only)

(barrier, reaction energy; kJ/mol)
Oc1ccc2nc1CC2 → Oc1ccn2c1CC[C]2: 51 ± 9, -240 ± 3
O=NC1=CNOOC1 → O=NC1=C[NH+]([O-])OC1: 101 ± 9, +12 ± 2
C#COCN(O)PC → C#COCN=[PH](C)O: 219 ± 9, -242 ± 2
C=C(C#N)CBr → [C-]#[N+]C(=C)CBr: 246 ± 2, +90 ± 2
C=C1SCSC1C → C=C1C(C)S[S+]1[CH2-]: 293 ± 9, +191 ± 2
CB(C)C1=NNO1 → CB(C)[N+]1=[C-]ON1: 136 ± 2, +46 ± 2